Calculated reaction energies (gas phase, electronic energies; relative to separate molecules; products apart, ions in contact; closed-shell steps only)

**C=C1CN=C1C.SC1OCO1**

| product | reaction energy (kcal/mol) | kind |
|---|---|---|
| CC1=NCC1CSC1OCO1 | -23.9 ± 0.8 | addition |
| C=C1CN(SC2OCO2)C1C | -9.1 ± 0.8 | addition |


**CCC1=NC(C)CC1**

| product | reaction energy (kcal/mol) | kind |
|---|---|---|
| C/C=C1\CCC(C)N1 | 7.7 ± 0.6 | [1,3] hydrogen shift |
| C.CCC1=CCC=N1 | 20.4 ± 0.6 | loss of methane |
| CC=C=NC(C)CC | 28.8 ± 0.6 |  |


**C/C=C(/O)N=S.CN(C)CCP**

| product | reaction energy (kcal/mol) | kind |
|---|---|---|
| CC1C(O)=[N+]([S-])[PH2]1CCN(C)C | -23.6 ± 2.2 | [3+1] cycloaddition |
| CC/C(O)=N/SPCCN(C)C | -53.4 ± 2.2 | addition |
| C/C=C(/[O-])NS[N+](C)(C)CCP | 4.1 ± 2.2 | addition |


**CCOCPN.N=C1CCOS1**

| product | reaction energy (kcal/mol) | kind |
|---|---|---|
| CCOCP=[NH2+].N=CCCO[S-] | 41.7 ± 2.2 |  |


**CC#CP(C)C.CC1(Br)CC1=O**

| product | reaction energy (kcal/mol) | kind |
|---|---|---|
| C=C=C(P(C)C)[C@@]1(O)C[C@]1(C)Br | -26.3 ± 0.8 | addition |
| C/C(=C\P(C)C)OC1=CC1(C)Br | -12.6 ± 0.8 | addition |
| CP=C=C(C)O[C@@]1(C)C[C@]1(C)Br | -20.6 ± 0.8 |  |
| CC#CP(C)C[C@@]1(O)C[C@@]1(C)Br | -29.3 ± 0.8 | addition |
| C[C@@H](C#P(C)C)C[C@]1(Br)CC1=O | 22.2 ± 0.9 | addition |


**C/C(N)=C(\C)C(C)C**

| product | reaction energy (kcal/mol) | kind |
|---|---|---|
| CC(=N)C(C)C(C)C | -4.2 ± 0.6 | [1,3] hydrogen shift |
| C.C/C=C(/C)C(C)=N | 14.2 ± 0.6 | loss of methane |
| C=C([NH3+])[C-](C)C(C)C | 64.7 ± 0.6 | [1,3] hydrogen shift |
| C.CC(=C=N)C(C)C | 24.6 ± 0.6 | loss of methane |